Isomers by computed energy, eV (gas phase, electronic energies; best shapes found; ±0.03 eV)

| isomer | energy |
|---|---|
| N#CC1(O)CNCCO1 | 0.00 |
| CNCCOC(=O)C#N | 0.13 |
| C=CNCC(O)(O)C#N | 0.22 |
| N#CC(=O)CNCCO | 0.41 |
| [C-]#[N+]C1(O)CNCCO1 | 0.66 |
| N=C1N2CCOC1(O)C2 | 1.22 |
| N=C=C(O)CNCC=O | 1.52 |
| C=NCCOC(O)=C=N | 2.24 |